[1,5] shift of a group, calculated barrier and reaction energy (gas phase, no zero-point energy; closed-shell steps only; from a machine-learned potential)

barrier, reaction energy in kcal/mol
OC1=C2OCN2C=C1 | OC1=CC=NC12CO2 | 23.5 ± 0.6 | -19.2 ± 0.6
O=C=C=NCN1CC1 | C=[N+]1C[N-]C(=C=O)C1 | 39.5 ± 0.6 | 1.2 ± 2.1
C=C/C(Cl)=C(/C)SC | CC/C=C(/Cl)C(C)=S | 59.3 ± 0.6 | -1.7 ± 0.6
OC1=CC(F)=CSCO1 | OC1(/C=C(/F)C=S)CO1 | 71.7 ± 2.1 | 29.3 ± 0.6
O=CC/C=C1/C=CC1 | C=CC1=CC(C=O)C1 | 77.4 ± 0.3 | -4.5 ± 0.3
Oc1cc([SiH3])ccn1 | OC1=NC([SiH3])C=C=C1 | 92.5 ± 0.6 | 71.9 ± 0.6